Calculated reactions, lowest barriers found (gas phase, electronic energies; reactants and products apart; closed-shell steps only; machine-learned potential)

# CC[C@@H](NC)[C@H](F)CO
- CCC(/C=C\O)NC.F: ΔE = +7.5 ± 0.6 kcal/mol, Ea = 58.4 ± 0.6 kcal/mol  (loss of hydrogen fluoride)
- CC/C(=C\CO)NC.F: ΔE = +9.2 ± 0.6 kcal/mol, Ea = 62.6 ± 0.6 kcal/mol  (loss of hydrogen fluoride)
- C=C(F)C(CC)NC.O: ΔE = +11.0 ± 0.6 kcal/mol, Ea = 80.3 ± 0.6 kcal/mol  (loss of water)
- C/N=C/C(F)CO.CC: ΔE = +17.6 ± 0.6 kcal/mol, Ea = 105.1 ± 0.6 kcal/mol  (loss of ethane)
- CC/C=N\C.OCCF: ΔE = +22.6 ± 0.6 kcal/mol, Ea = 109.9 ± 0.6 kcal/mol


# CC#COP.FC1=CCCO1
- C=C=C(OP)C1(F)CCCO1: ΔE = -38.5 ± 0.8 kcal/mol, Ea = 35.5 ± 0.8 kcal/mol  (addition)


# C/C=C(\N)C(=S)C#N
- CC1SC(C#N)=C1N: ΔE = +2.4 ± 0.6 kcal/mol, Ea = 28.8 ± 0.6 kcal/mol  (ring closure (ring of 4))
- C[C@@H]1C(=N)[C@@]1(S)C#N: ΔE = +28.2 ± 0.6 kcal/mol, Ea = 45.2 ± 0.6 kcal/mol
- C=C/C(N)=C(\S)C#N: ΔE = +0.6 ± 0.6 kcal/mol, Ea = 51.1 ± 0.6 kcal/mol  ([1,5] hydrogen shift)
- C=C/C(N)=C(/[S-])C#[NH+]: ΔE = +28.9 ± 0.6 kcal/mol, Ea = 71.5 ± 0.6 kcal/mol  ([1,6] hydrogen shift)
- CCC(=N)C(=S)C#N: ΔE = +7.2 ± 0.6 kcal/mol, Ea = 76.7 ± 0.6 kcal/mol  ([1,3] hydrogen shift)
- C/C=C(\[NH-])C(=S)C#[NH+]: ΔE = +57.9 ± 2.2 kcal/mol, Ea = 79.6 ± 2.2 kcal/mol  ([1,5] hydrogen shift)


# CN/C(COC)=C(/C)N
- C=C(NC)C(C)N.C=O: ΔE = +10.8 ± 0.6 kcal/mol, Ea = 48.6 ± 0.7 kcal/mol  (loss of formaldehyde)
- C=C(N)C(=C)NC.CO: ΔE = +10.6 ± 0.6 kcal/mol, Ea = 56.5 ± 0.7 kcal/mol  (loss of methanol)


# CCC(Cl)(Br)C#N
- CCC1(Cl)N=C1Br: ΔE = +30.0 ± 0.5 kcal/mol, Ea = 59.7 ± 2.1 kcal/mol
- C/C=C(/Br)C#N.Cl: ΔE = +9.8 ± 0.5 kcal/mol, Ea = 60.5 ± 0.5 kcal/mol  (loss of hydrogen chloride)
- CCC1(Br)N=C1Cl: ΔE = +30.6 ± 0.5 kcal/mol, Ea = 65.0 ± 2.1 kcal/mol
- C=C.N=C=C(Cl)Br: ΔE = +55.5 ± 0.5 kcal/mol, Ea = 72.1 ± 0.5 kcal/mol  (loss of ethylene)
- CC(Cl)(C#N)CBr: ΔE = -5.8 ± 0.5 kcal/mol, Ea = 80.0 ± 0.5 kcal/mol
- C[C@@H](Cl)[C@@H](Br)C#N: ΔE = -5.4 ± 0.5 kcal/mol, Ea = 80.8 ± 0.6 kcal/mol
- C=C.N#CC(Cl)Br: ΔE = +31.1 ± 0.5 kcal/mol, Ea = 99.3 ± 0.6 kcal/mol  (loss of ethylene)


# CO[C@@]1(O)O[C@H]1C
- COC(=O)C(C)O: ΔE = -32.9 ± 0.3 kcal/mol, Ea = 23.2 ± 0.3 kcal/mol
- CC1OC1=O.CO: ΔE = +12.2 ± 0.3 kcal/mol, Ea = 44.3 ± 0.3 kcal/mol  (loss of methanol)
- COC(C)C(=O)O: ΔE = -30.1 ± 0.3 kcal/mol, Ea = 52.6 ± 0.3 kcal/mol
- CCOC(=O)OC: ΔE = -35.4 ± 0.3 kcal/mol, Ea = 55.4 ± 0.3 kcal/mol
- C=CC(O)(O)OC: ΔE = -10.7 ± 0.3 kcal/mol, Ea = 57.1 ± 0.3 kcal/mol